Computed activation energies (electronic energies, gas phase; relative to separate molecules; closed-shell steps only; machine-learned potential)

COC=C(N)N.O=c1cncno1

| product | barrier (kcal/mol) |
|---|---|
| CO[C@H](C(=N)N)[C@]1(O)C=NC=NO1 | 13.5 ± 0.9 |
| COC(/N=C\N=C/C(=O)[O-])C(N)=[NH2+] | 32.0 ± 2.2 |
| CO/C=C(\N)NC1(O)C=NC=NO1 | 33.6 ± 0.9 |
| COCC(N)=[NH2+].N#C/N=C\C(=O)[O-] | 34.0 ± 0.9 |
| CO[C@H](O[C@H]1C=NC=NO1)C(=N)N | 51.1 ± 1.0 |

C#C/N=C(\C)OCN

| product | barrier (kcal/mol) |
|---|---|
| C#CNC(C)=O.C=N | 26.1 ± 0.6 |
| C=C=NC(=C)OCN | 58.6 ± 0.6 |

C=CC(=C)OC.NCS(=O)(=O)Cl

| product | barrier (kcal/mol) |
|---|---|
| COC1=CCOS(=O)(Cl)(CN)C1 | 46.5 ± 0.8 |
| C=C(OC)C(C)OS(=O)(Cl)=CN | 57.0 ± 0.8 |
| C=C(OC)C(C)NCS(=O)(=O)Cl | 65.9 ± 0.8 |
| C=C(CCOS(=O)(Cl)=CN)OC | 66.9 ± 0.8 |

C=[N+]=[N-].C[Si](C)(C)CS(=O)(=O)Cl

| product | barrier (kcal/mol) |
|---|---|
| C=NN(CS(=O)(=O)Cl)[Si](C)(C)C | 42.6 ± 0.9 |
| C[Si](C)(C)CS1(=O)(Cl)CN=NO1 | 55.0 ± 0.8 |
| C=O.C[Si](C)(C)CS(=O)Cl.N#N | 61.9 ± 1.0 |

O=S(=O)(Cl)C[SiH3].P

| product | barrier (kcal/mol) |
|---|---|
| O=S(=O)(Cl)C[SiH2]P.[H][H] | 55.8 ± 0.5 |
| Cl.O=S(=O)(P)C[SiH3] | 63.7 ± 0.5 |
| O=S(O)(P)(Cl)C[SiH3] | 63.9 ± 0.5 |
| Cl.O=S(O)(=P)C[SiH3] | 68.6 ± 2.1 |
| O=[SH](Cl)(C[SiH3])OP | 73.0 ± 0.5 |

NCCP1CC1O

| product | barrier (kcal/mol) |
|---|---|
| C=P(=CO)CCN | 53.5 ± 2.1 |
| C=CP1CC1O.N | 67.4 ± 0.5 |
| CP(C=O)CCN | 73.8 ± 0.5 |
| NCCP1=CC=1.O | 78.9 ± 0.5 |

CN(CCO)C(=O)CO

| product | barrier (kcal/mol) |
|---|---|
| CN1CCOC1(O)CO | 42.2 ± 0.6 |
| CN(CCO)/C(O)=C\O | 69.5 ± 0.6 |
| C=CN(C)C(=O)CO.O | 70.1 ± 0.6 |
| CO/C(CO)=N/CCO | 76.2 ± 0.6 |
| C[NH+](CCO)/C([O-])=C/O | 76.9 ± 0.7 |
| CN1CCOC1=O.CO | 83.9 ± 0.6 |
| C=NCCO.O=CCO | 90.0 ± 0.6 |
| CC(O)N(C)C(=O)CO | 101.3 ± 0.6 |
| C=O.CN(C)C(=O)CO | 107.5 ± 0.7 |

C=P.O=S(=O)(Cl)Cc1ccncc1

| product | barrier (kcal/mol) |
|---|---|
| O=S(=O)(Cl)CC1=C[C@H]2CP[C@@H]1C=N2 | 13.4 ± 1.0 |
| CPOS(=O)(Cl)=Cc1ccncc1 | 38.6 ± 0.9 |
| C=PCl.O=S(O)Cc1ccncc1 | 71.0 ± 2.2 |